Computed reactions and their energies (electronic energies, gas phase; reactants and products apart; ±3 kJ/mol)

From CP(C)/C=[O+]/CS
* CC1[O+](CS)P1C, ΔE = 35 kJ/mol
From C1=CN2NC12.FC1(F)SC1=S
* FC1(F)C(=S)S[C@@H]2[C@H]1[C@@H]1NN21, ΔE = -293 kJ/mol
From N=C1SCNC1O
* N=C(C=O)SCN, ΔE = 45 kJ/mol
* C=NC(O)C(=N)S, ΔE = 58 kJ/mol
* N=C1C=NCS1.O, ΔE = 26 kJ/mol  (loss of water)
* C=NC(O)C(N)=S, ΔE = 9 kJ/mol
* N#CC(O)NCS, ΔE = 43 kJ/mol
From NC1SCC2=C1OC(=S)C2
* N=CC1=C(CS)CC(=S)O1, ΔE = 32 kJ/mol
* NC1SC/C(=C/C=S)C1=O, ΔE = 24 kJ/mol
* N.S=C1Cc2cscc2O1, ΔE = -5 kJ/mol  (loss of ammonia)
From C[C@@H]1C=C(CN)N[C@H]2[C@H](S)[C@H]21
* C=S.CC1C=CNC(CN)=C1, ΔE = 67 kJ/mol
From C/C(C=O)=C\O.C=CCN=N
* C/C(C=O)=C\OC(C)CN=N, ΔE = -69 kJ/mol  (addition)
From BrCc1c[nH]o[nH]s1.NC(=O)CS
* N=C(CS)O[C@@H]1NONS[C@H]1CBr, ΔE = 5 kJ/mol  (addition)
* N=C(CS)OC1(CBr)CNONS1, ΔE = 11 kJ/mol  (addition)
From CC1COC(NN)=C1N
* CC1COC(=N)C1=N.N, ΔE = -93 kJ/mol  (loss of ammonia)
* C[C@@H]1COC2(NN2)[C@H]1N, ΔE = 20 kJ/mol
* CC(CO)C(N)=C=NN, ΔE = 67 kJ/mol
* C[C@@H]1CO/C(=[NH+]\[NH-])[C@@H]1N, ΔE = 64 kJ/mol  ([1,4] hydrogen shift)